Calculated reactions and barriers (gas phase, electronic energies; reactants and products apart; closed-shell steps only)

reactant: CC[C:2](C(C([CH3:3])=[S:4])C(C)C)=[CH2:1]
product: CC[C@@:2]1([CH3:1])[C@H](C(C)C)C(=[CH2:3])[S:4]1
bonds: broken C3–H5; formed C1–H5, C2–S4
barrier: 2.42 ± 0.09 eV
reaction energy: -0.08 ± 0.03 eV

reactant: C=[C:1]([CH2:2]C)[CH:3](C(C)=[S:4])C(C)C
product: C/C(=[CH:3]/C(C)C)[SH:4].C=[C:1]=[CH:2]C
bonds: broken C1–C3, C2–H5; formed S4–H5
barrier: 2.74 ± 0.03 eV
reaction energy: +1.60 ± 0.03 eV

reactant: CC[C:2](C(C(C)=S)C(C)[CH3:3])=[CH2:1]
product: CC[C@H:2]1[C@@H](C(C)=S)[C@H](C)[CH2:3][CH2:1]1
bonds: broken C3–H4; formed C1–C3, C2–H4
barrier: 4.64 ± 0.04 eV
reaction energy: -0.64 ± 0.03 eV

reactant: C/[C:3](=[CH:2]/[BH2:1])[F:4]
product: C[C:3]#[CH:2].[BH2:1][F:4]
bonds: broken B1–C2, C3–F4; formed B1–F4
barrier: 1.11 ± 0.02 eV
reaction energy: 0.00 ± 0.02 eV

reactant: C/[C:3](F)=[CH:2]/[BH2:1]
product: C[CH:3](F)[CH:2]=[BH:1]
bonds: broken B1–H4, C2–H5; formed C2–H4, C3–H5
barrier: 2.33 ± 0.02 eV
reaction energy: +0.94 ± 0.02 eV

reactant: C/[C:3](F)=[CH:2]/[BH2:1]
product: C[C:3]1(F)[BH:1][CH2:2]1
bonds: broken B1–H4; formed B1–C3, C2–H4
barrier: 3.00 ± 0.02 eV
reaction energy: +1.00 ± 0.02 eV

reactant: B/C=[C:1](/[CH3:2])[F:3]
product: BC=[C:1]=[CH2:2].[FH:3]
bonds: broken C1–F3, C2–H4; formed F3–H4
barrier: 3.21 ± 0.02 eV
reaction energy: +1.12 ± 0.02 eV

reactant: B/[CH:1]=[C:2](/C)[F:3]
product: B/[C:1](=[CH:2]/C)[F:3]
bonds: broken C1–H4, C2–F3; formed C1–F3, C2–H4
barrier: 4.43 ± 0.02 eV
reaction energy: +0.07 ± 0.02 eV

reactant: C#CC(C)[N:3]=[CH2:4].O1OC([NH2:1])=[CH:2]O1
product: C#C[C@H](C)[NH:3][CH2:4][C@@H:2]1OOOC1=[NH:1]
bonds: broken N1–H5; formed C2–C4, H5–N3
barrier: 0.50 ± 0.04 eV
reaction energy: -1.73 ± 0.04 eV

reactant: CON1COC(=O)[C@@H:1]2[CH2:2][C@H:3]12
product: CON1COC(=O)[C:1](=[CH2:2])[CH2:3]1
bonds: broken C1–H4, C2–C3; formed C3–H4
barrier: 2.99 ± 0.09 eV
reaction energy: -0.28 ± 0.03 eV

reactant: C[O:1][N:2]1COC(=O)[C@H:3]2[C@@H]1[CH2:4]2
product: C[O:1][CH2:4][C@@H]1[N:2]2COC(=O)[C@H:3]12
bonds: broken O1–N2, C3–C4; formed O1–C4, N2–C3
barrier: 3.10 ± 0.03 eV
reaction energy: -1.09 ± 0.03 eV

reactant: C[O:1][N:2]1[C@@H]2C[C@@H]2C(=O)O[CH2:3]1
product: C[OH:1].O=C1O[CH:3]=[N:2][C@@H]2C[C@H]12
bonds: broken O1–N2, C3–H4; formed O1–H4
barrier: 4.09 ± 0.03 eV
reaction energy: -1.14 ± 0.03 eV

reactant: C[C@H]1C[N:3]([OH:4])[C@@H:2]1C=[CH2:1]
product: CC(C[N:3]=[O:4])/[CH:2]=C\[CH3:1]
bonds: broken C2–N3, O4–H5; formed C1–H5
barrier: 1.63 ± 0.02 eV
reaction energy: 0.00 ± 0.02 eV

reactant: C=C[C@@H:1]1[C@@H:2](C)[CH2:3][N:4]1O
product: C=C/[CH:1]=[N:4]/O.C[CH:2]=[CH2:3]
bonds: broken C1–C2, C3–N4
barrier: 2.56 ± 0.09 eV
reaction energy: +0.27 ± 0.02 eV

reactant: C=C[C@@H]1[C@@H](C)[CH2:1][N:2]1[OH:3]
product: C=CC(C(C)[CH3:1])[N:2]=[O:3]
bonds: broken C1–N2, O3–H4; formed C1–H4
barrier: 4.08 ± 0.02 eV
reaction energy: -0.03 ± 0.02 eV

reactant: C[N:1](C(C(Cl)OCN)=[O:4])[CH2:2][OH:3]
product: C/[N:1]=C(\C(Cl)OCN)[OH:4].[CH2:2]=[O:3]
bonds: broken N1–C2, O3–H5; formed O4–H5
barrier: 1.61 ± 0.03 eV
reaction energy: +1.59 ± 0.03 eV

reactant: C[N:1](C(C(Cl)OCN)=[O:4])[CH2:2][OH:3]
product: C/[N:1]=C(/C(Cl)OCN)[OH:4].[CH2:2]=[O:3]
bonds: broken N1–C2, O3–H5; formed O4–H5
barrier: 2.36 ± 0.03 eV
reaction energy: +1.58 ± 0.03 eV

reactant: C[N:1](CO)[C:2](=O)C(Cl)OC[NH2:3]
product: C[NH:1]CO.O=[C:2]1C(Cl)OC[NH:3]1
bonds: broken N1–C2, N3–H4; formed N1–H4, C2–N3
barrier: 2.50 ± 0.03 eV
reaction energy: +0.57 ± 0.03 eV

reactant: C[N:1](C(=O)C(Cl)OCN)[CH2:2][OH:3]
product: C[NH:1]C(=O)C(Cl)OCN.[CH2:2]=[O:3]
bonds: broken N1–C2, O3–H4; formed N1–H4
barrier: 2.51 ± 0.04 eV
reaction energy: +0.79 ± 0.03 eV

reactant: CN(CO)C(=[O:1])[CH:2](Cl)OCN
product: CN(CO)/C([OH:1])=[C:2](/Cl)OCN
bonds: broken C2–H3; formed O1–H3
barrier: 2.90 ± 0.03 eV
reaction energy: +1.11 ± 0.03 eV

reactant: CN(C[OH:1])[C:2](C(Cl)OCN)=[O:3]
product: CN1C[O:1][C@:2]1([C@@H](Cl)OCN)[OH:3]
bonds: broken O1–H4; formed O1–C2, O3–H4
barrier: 2.97 ± 0.03 eV
reaction energy: +1.25 ± 0.03 eV

reactant: C[C:1]1([Br:2])C=NC=[CH:3]1
product: C[C:1]1=CN=C[CH:3]1[Br:2]
bonds: broken C1–Br2; formed Br2–C3
barrier: 1.36 ± 0.02 eV
reaction energy: -0.06 ± 0.02 eV

reactant: Br[C:2]1([CH3:1])C=CN=[CH:3]1
product: Br[C:2]1=CC=N[CH:3]1[CH3:1]
bonds: broken C1–C2; formed C1–C3
barrier: 1.80 ± 0.02 eV
reaction energy: -0.17 ± 0.02 eV

reactant: Br[C:2]1([CH3:1])C=NC=[CH:3]1
product: Br[C:2]1=CN=C[CH:3]1[CH3:1]
bonds: broken C1–C2; formed C1–C3
barrier: 2.12 ± 0.02 eV
reaction energy: +0.01 ± 0.02 eV

reactant: BrC1([CH3:1])[CH:2]=CN=[CH:3]1
product: Br[C@]12[CH2:1][C@H:3]1N=C[CH2:2]2
bonds: broken C1–H4; formed C1–C3, C2–H4
barrier: 3.03 ± 0.02 eV
reaction energy: +0.43 ± 0.02 eV

reactant: NCC[C:3](F)([O:2]C=[CH2:1])[OH:4]
product: C([CH3:1])=[O:2].NCC[C:3](F)=[O:4]
bonds: broken O2–C3, O4–H5; formed C1–H5
barrier: 1.52 ± 0.03 eV
reaction energy: -0.14 ± 0.03 eV

reactant: C=CO[C:1](CCN)([OH:2])[F:3]
product: C=CO[C:1](CCN)=[O:2].[FH:3]
bonds: broken C1–F3, O2–H4; formed F3–H4
barrier: 1.75 ± 0.03 eV
reaction energy: +0.12 ± 0.03 eV

reactant: C=C[O:1][C:2](F)(CCN)[OH:3]
product: C=C[OH:1].NCC[C:2](F)=[O:3]
bonds: broken O1–C2, O3–H4; formed O1–H4
barrier: 2.05 ± 0.03 eV
reaction energy: +0.26 ± 0.03 eV

reactant: C=CO[C:1](O)([F:2])[CH2:3]CN
product: C=CO/[C:1](O)=[CH:3]/CN.[FH:2]
bonds: broken C1–F2, C3–H4; formed F2–H4
barrier: 2.28 ± 0.03 eV
reaction energy: +0.99 ± 0.03 eV

reactant: NC[CH2:4][C:3](O)(F)[O:2]C=[CH2:1]
product: C([CH3:1])=[O:2].NC/[CH:4]=[C:3](/O)F
bonds: broken O2–C3, C4–H5; formed C1–H5
barrier: 2.53 ± 0.03 eV
reaction energy: +0.99 ± 0.03 eV

reactant: C=COC(O)(F)[CH2:1][CH2:2][NH2:3]
product: C=COC(O)(F)[CH:1]=[CH2:2].[NH3:3]
bonds: broken C1–H4, C2–N3; formed N3–H4
barrier: 2.86 ± 0.03 eV
reaction energy: +0.89 ± 0.03 eV